Calculated start, saddle point and product (gas phase, no zero-point energy; from a machine-learned potential, ±0.7 kcal/mol)

NCC(=O)NCc1ccc(N)cc1 → CN.Nc1ccc(CN=C=O)cc1 (loss of methylamine)

Start (Å)
N -1.783 -3.220 0.263
C -1.334 -3.325 1.648
C -0.486 -2.143 2.094
O -0.211 -1.979 3.272
N -0.070 -1.332 1.103
C 0.806 -0.202 1.359
C 0.752 0.778 0.224
C 1.689 0.734 -0.805
C 1.632 1.621 -1.872
C 0.626 2.586 -1.933
N 0.529 3.446 -3.030
C -0.319 2.636 -0.905
C -0.253 1.743 0.154
H -2.626 -2.668 0.200
H -1.998 -4.131 -0.114
H -2.136 -3.423 2.382
H -0.702 -4.207 1.747
H -0.305 -1.599 0.160
H 0.487 0.255 2.294
H 1.832 -0.548 1.506
H 2.483 -0.002 -0.770
H 2.370 1.569 -2.662
H 1.401 3.604 -3.507
H 0.061 4.315 -2.833
H -1.104 3.380 -0.939
H -0.990 1.801 0.945

Saddle point (Å), 105.8 kcal/mol above the start
N -1.717 -2.719 -0.105
C -1.789 -3.482 1.344
C 0.172 -1.537 2.967
O -0.009 -2.148 3.941
N 0.311 -0.928 1.923
C 1.249 0.170 1.677
C 0.957 0.876 0.385
C 1.788 0.718 -0.719
C 1.550 1.404 -1.904
C 0.464 2.272 -2.010
N 0.194 2.934 -3.210
C -0.384 2.423 -0.909
C -0.135 1.736 0.270
H -2.545 -2.202 -0.344
H -1.332 -3.255 -0.864
H -2.842 -3.501 1.615
H -1.433 -4.489 1.143
H -1.106 -2.387 0.795
H 1.195 0.880 2.504
H 2.262 -0.231 1.646
H 2.642 0.056 -0.653
H 2.212 1.269 -2.750
H 1.003 3.075 -3.792
H -0.327 3.788 -3.101
H -1.234 3.090 -0.978
H -0.798 1.874 1.114

Product (Å), 18.4 kcal/mol from the start
N -0.700 -1.395 -2.780
C -1.122 -1.959 -1.499
C 0.244 -1.731 4.130
O 0.088 -2.533 4.970
N 0.273 -0.941 3.223
C 1.242 0.002 2.694
C 0.807 0.523 1.353
C 1.567 0.290 0.213
C 1.163 0.764 -1.029
C -0.023 1.483 -1.151
N -0.490 1.882 -2.411
C -0.789 1.725 -0.007
C -0.375 1.251 1.226
H -1.003 -0.431 -2.853
H -1.137 -1.896 -3.541
H -2.204 -1.956 -1.333
H -0.772 -2.987 -1.427
H -0.658 -1.395 -0.692
H 1.342 0.823 3.404
H 2.213 -0.484 2.602
H 2.483 -0.281 0.288
H 1.748 0.542 -1.911
H 0.238 1.985 -3.099
H -1.084 2.694 -2.389
H -1.717 2.276 -0.093
H -0.985 1.435 2.101

Bond lengths, start to saddle to product (Å; atoms in order): C2–C3 1.52, 3.20, 5.80; N5–H18 1.01, 2.33, 4.05; C2–H18 2.50, 1.40, 1.09


NC(C(=O)NCO)C1CC1 → C=O.N=C(O)C(N)C1CC1 (loss of formaldehyde)

Start (Å)
N 0.373 -0.655 1.962
C 0.761 0.314 0.931
C -0.466 0.781 0.152
O -0.457 1.817 -0.504
N -1.550 -0.018 0.226
C -2.774 0.408 -0.408
C 1.799 -0.312 0.025
C 1.981 0.090 -1.407
C 1.406 -1.260 -1.075
O -3.292 1.588 0.146
H 1.124 -1.309 2.128
H 0.170 -0.194 2.838
H 1.188 1.225 1.355
H -1.519 -0.749 0.919
H -2.574 0.543 -1.472
H -3.519 -0.367 -0.271
H 2.708 -0.559 0.560
H 1.312 0.838 -1.801
H 2.994 0.130 -1.778
H 2.020 -2.134 -1.233
H 0.351 -1.407 -1.251
H -2.652 2.277 -0.067

Saddle point (Å), 31.5 kcal/mol above the start
N 0.477 -0.894 1.923
C 0.759 0.213 1.010
C -0.536 0.652 0.359
O -0.517 1.864 -0.143
N -1.573 -0.100 0.294
C -3.144 0.678 -0.445
C 1.789 -0.236 -0.005
C 1.789 0.211 -1.436
C 1.423 -1.207 -1.094
O -3.005 1.925 -0.376
H 1.298 -1.470 2.038
H 0.207 -0.555 2.836
H 1.148 1.100 1.519
H -1.426 -0.981 0.776
H -3.017 0.162 -1.404
H -3.839 0.173 0.235
H 2.767 -0.372 0.441
H 1.001 0.872 -1.759
H 2.751 0.391 -1.892
H 2.125 -1.991 -1.329
H 0.383 -1.482 -1.182
H -1.476 2.093 -0.392

Product (Å), 23.3 kcal/mol from the start
N 0.839 -1.160 1.916
C 0.938 0.027 1.070
C -0.446 0.380 0.559
O -0.530 1.666 0.199
N -1.431 -0.417 0.467
C -3.878 1.286 -0.680
C 1.916 -0.259 -0.051
C 1.741 0.258 -1.448
C 1.546 -1.204 -1.160
O -3.096 2.211 -0.719
H 1.748 -1.590 2.017
H 0.512 -0.919 2.843
H 1.296 0.910 1.611
H -1.122 -1.322 0.817
H -3.554 0.295 -0.344
H -4.924 1.439 -0.980
H 2.938 -0.319 0.299
H 0.865 0.850 -1.657
H 2.633 0.559 -1.977
H 2.295 -1.902 -1.501
H 0.533 -1.576 -1.169
H -1.434 1.837 -0.134

Bond lengths, start to saddle to product (Å; atoms in order): N5–C6 1.44, 1.90, 3.19; O10–H22 0.96, 1.54, 1.80; O4–H22 2.29, 1.02, 0.98


C[C@H]1CC[C@@H](F)CP1 → CC1CC=CCP1.F (loss of hydrogen fluoride)

Start (Å)
C -1.871 1.431 -0.783
C -0.823 0.329 -0.898
C 0.569 0.863 -0.542
C 1.580 -0.250 -0.313
C 1.347 -0.992 0.998
F 2.136 -0.390 1.991
C -0.091 -0.970 1.484
P -1.335 -1.146 0.130
H -1.968 1.762 0.252
H -1.583 2.297 -1.381
H -2.850 1.091 -1.116
H -0.803 -0.032 -1.930
H 0.907 1.526 -1.341
H 0.499 1.482 0.357
H 1.526 -0.961 -1.140
H 2.599 0.135 -0.291
H 1.703 -2.019 0.917
H -0.284 -0.010 1.966
H -0.253 -1.739 2.237
H -0.633 -2.140 -0.594

Saddle point (Å), 57.3 kcal/mol above the start
C -1.955 1.365 -0.977
C -0.892 0.271 -0.894
C 0.479 0.878 -0.539
C 1.531 -0.172 -0.285
C 1.210 -1.134 0.694
F 2.636 -0.342 1.893
C 0.006 -0.963 1.517
P -1.432 -1.049 0.319
H -2.094 1.842 -0.005
H -1.651 2.136 -1.686
H -2.917 0.969 -1.294
H -0.813 -0.224 -1.864
H 0.793 1.542 -1.345
H 0.355 1.512 0.343
H 2.119 -0.519 -1.126
H 2.340 0.106 0.660
H 1.718 -2.087 0.715
H -0.022 0.023 1.974
H -0.093 -1.714 2.294
H -0.952 -2.178 -0.389

Product (Å), 8.7 kcal/mol from the start
C -1.931 1.389 -1.019
C -0.948 0.225 -0.923
C 0.468 0.751 -0.616
C 1.457 -0.353 -0.394
C 1.218 -1.275 0.548
F 2.727 0.936 2.092
C -0.018 -1.186 1.386
P -1.550 -1.023 0.338
H -2.011 1.906 -0.061
H -1.599 2.112 -1.766
H -2.927 1.046 -1.293
H -0.916 -0.295 -1.881
H 0.788 1.402 -1.430
H 0.406 1.383 0.278
H 2.329 -0.430 -1.030
H 2.422 0.343 1.445
H 1.886 -2.117 0.680
H 0.008 -0.309 2.039
H -0.142 -2.053 2.030
H -1.300 -2.186 -0.424

Bond lengths, start to saddle to product (Å; atoms in order): C4–H16 1.09, 1.28, 2.19; C5–F6 1.40, 2.02, 3.09; F6–H16 2.39, 1.34, 0.93